Easiest computed reactions found for FC(F)(F)OC1CN1, by partner (gas phase, no zero-point energy; reactants and products apart; closed-shell steps only; machine-learned potential)

| partner | products | barrier (eV) | reaction energy (eV) |
|---|---|---|---|
| 1-methoxybutadiene | C/C=C\[C@@H](OC)N1C[C@H]1OC(F)(F)F | 1.92 ± 0.05 | -0.83 ± 0.04 |
| cyclopentadiene | FC(F)(F)O[C@@H]1CN1[C@@H]1C=CCC1 | 2.06 ± 0.04 | -0.70 ± 0.04 |
| vinyl alcohol | C[C@@H](O)N1C[C@H]1OC(F)(F)F | 2.31 ± 0.03 | -1.03 ± 0.03 |
| nitrone | CN1CNC(OC(F)(F)F)CO1 | 1.98 ± 0.04 | -1.89 ± 0.04 |
| phosphaethene | CPN1CC1OC(F)(F)F | 1.31 ± 0.03 | -1.34 ± 0.03 |
| hydrogen cyanide | N=CN1CC1OC(F)(F)F | 2.46 ± 0.03 | -0.51 ± 0.03 |
| formic acid | NCC(OC=O)OC(F)(F)F | 1.62 ± 0.03 | -1.24 ± 0.03 |
| N,N-dimethylvinylamine | C1=NC1.CC(OC(F)(F)F)N(C)C | 1.45 ± 0.04 | 0.23 ± 0.04 |
| furan | NC(Cc1ccco1)OC(F)(F)F | 2.64 ± 0.10 | -1.97 ± 0.04 |
| methylenetrimethylphosphorane | CP(C)(C)(C)N1CC1OC(F)(F)F | 0.23 ± 0.04 | -0.55 ± 0.04 |
| hydroxyborane | C1CN1.OBOC(F)(F)F | 1.84 ± 0.03 | -1.95 ± 0.03 |
| acetic acid | CC(O)(O)N1CC1OC(F)(F)F | 1.76 ± 0.04 | 0.00 ± 0.04 |